Lowest calculated barriers found (electronic energies, gas phase; products apart; closed-shell steps only)

Reactions of CC(=S)C#CC(C)=C=O
  C=C(S)C#CC(C)=C=O   activation energy 2.56 ± 0.03 eV   reaction energy 0.28 ± 0.03 eV  ([1,3] hydrogen shift)
  CC1=C=C2SC2(C)C1=O   activation energy 2.79 ± 0.03 eV   reaction energy 1.74 ± 0.03 eV
  CC(=C=C=C1CS1)C=O   activation energy 2.97 ± 0.03 eV   reaction energy 0.66 ± 0.03 eV
  C=C1C=C(C(C)=C=O)S1   activation energy 3.37 ± 0.03 eV   reaction energy -0.38 ± 0.03 eV
  C=C1S/C1=C\C(C)=C=O   activation energy 3.51 ± 0.09 eV   reaction energy 0.20 ± 0.03 eV
Reactions of CC(=O)N[C@H]1C=C[C@@H](C(F)(F)F)C=C1
  CC(=O)NC1=C[C@@H]2[C@H](C1)[C@@H]2C(F)(F)F   activation energy 2.78 ± 0.04 eV   reaction energy 0.49 ± 0.04 eV
  CC1=N[C@@H]2C=C[C@H](C(F)(F)F)C[C@@H]2O1   activation energy 3.53 ± 0.04 eV   reaction energy 0.01 ± 0.04 eV
  C.O=C=N[C@H]1C=C[C@@H](C(F)(F)F)C=C1   activation energy 3.77 ± 0.04 eV   reaction energy 0.76 ± 0.04 eV  (loss of methane)
Reactions of C[C@@H]1BC(=S)[C@H](C)O1
  BC(=S)C(C)OC=C   activation energy 0.97 ± 0.02 eV   reaction energy 0.68 ± 0.02 eV
Reactions of C=C1C(=C=N)C1(C)C
  C=C(C)C(=C)C#CN   activation energy 1.72 ± 0.02 eV   reaction energy -0.65 ± 0.02 eV
  CC1=C(C#N)C1(C)C   activation energy 1.91 ± 0.03 eV   reaction energy -0.97 ± 0.02 eV  ([1,5] hydrogen shift)
  C=C(C)C(=C)C=C=N   activation energy 2.31 ± 0.02 eV   reaction energy -1.10 ± 0.02 eV
Reactions of CO[C@@H](N)N(C)[C@H](O)OCO
  CN(C=N)C(O)OCO.CO   activation energy 1.97 ± 0.03 eV   reaction energy 0.52 ± 0.03 eV  (loss of methanol)
  C=O.COC(N)N(C)C(O)O   activation energy 2.22 ± 0.03 eV   reaction energy 0.68 ± 0.03 eV  (loss of formaldehyde)
Reactions of CON1[C@H](F)O[C@H](SC)[C@@H]1S
  CO.CS[C@H]1O[C@@H](F)N=C1S   activation energy 2.46 ± 0.03 eV   reaction energy -1.18 ± 0.03 eV  (loss of methanol)